Calculated reactions, lowest barriers found (gas phase, no zero-point energy; reactants and products apart; closed-shell steps only; from a machine-learned potential)

From N#CCC(=N)Cl
* Cl.N#CCC#N, activation energy 48.0 ± 0.4 kcal/mol; ΔE = +7.6 ± 0.4 kcal/mol
* C=C=N.N#CCl, activation energy 61.8 ± 0.4 kcal/mol; ΔE = +45.0 ± 0.4 kcal/mol
* N#CC(Cl)C=N, activation energy 99.5 ± 0.5 kcal/mol; ΔE = +11.4 ± 0.4 kcal/mol
* N#CC/C=N\Cl, activation energy 100.8 ± 0.5 kcal/mol; ΔE = +27.6 ± 0.4 kcal/mol
* CC#N.N#CCl, activation energy 102.8 ± 0.5 kcal/mol; ΔE = +17.1 ± 0.4 kcal/mol

From CC[SiH](/C=C(/C)N)ON
* CC[Si](N)(O)/C=C(/C)N, activation energy 48.6 ± 0.6 kcal/mol; ΔE = -74.5 ± 0.6 kcal/mol
* CCO[SiH](N)/C=C(/C)N, activation energy 53.5 ± 2.1 kcal/mol; ΔE = -56.4 ± 0.6 kcal/mol
* CC.CC(=N)/C=[SiH]\ON, activation energy 61.9 ± 0.6 kcal/mol; ΔE = +50.7 ± 0.6 kcal/mol
* CC/[Si](=C/[C-](C)N)O[NH3+], activation energy 62.0 ± 0.6 kcal/mol; ΔE = +56.5 ± 0.6 kcal/mol

From C=CCSCO.CB1COC1=S
* CB1CC(CSCO)COC1=S, activation energy 3.8 ± 0.8 kcal/mol; ΔE = -46.6 ± 0.8 kcal/mol
* CB1CC(CSCO)C1.O=C=S, activation energy 38.3 ± 0.9 kcal/mol; ΔE = -45.6 ± 0.8 kcal/mol

From B/C=C/CN
* NCC1BC1, activation energy 50.4 ± 0.3 kcal/mol; ΔE = +15.3 ± 0.4 kcal/mol
* C=CC1[BH2-][NH2+]1, activation energy 70.5 ± 2.0 kcal/mol; ΔE = -7.0 ± 0.4 kcal/mol
* B[C@@H]1C[C@H]1N, activation energy 70.6 ± 2.1 kcal/mol; ΔE = +4.8 ± 0.3 kcal/mol
* BC/C=C/N, activation energy 75.5 ± 0.4 kcal/mol; ΔE = +1.4 ± 0.3 kcal/mol
* BCC1CN1, activation energy 81.8 ± 0.3 kcal/mol; ΔE = +15.5 ± 0.3 kcal/mol

From NC(F)C(O)O
* F.N[C@@H]1O[C@H]1O, activation energy 34.9 ± 0.4 kcal/mol; ΔE = +31.4 ± 0.4 kcal/mol
* NC(F)C=O.O, activation energy 47.2 ± 0.4 kcal/mol; ΔE = +16.2 ± 0.4 kcal/mol
* F.N=CC(O)O, activation energy 50.2 ± 0.5 kcal/mol; ΔE = +19.8 ± 0.4 kcal/mol
* F.NC=C(O)O, activation energy 54.1 ± 0.4 kcal/mol; ΔE = +17.1 ± 0.4 kcal/mol
* N[C@@H](O)[C@H](O)F, activation energy 65.4 ± 0.4 kcal/mol; ΔE = +0.8 ± 0.4 kcal/mol
* N/C(F)=C\O.O, activation energy 77.7 ± 0.4 kcal/mol; ΔE = +24.0 ± 0.4 kcal/mol
* NC(F)C(=O)O.[H][H], activation energy 87.2 ± 0.5 kcal/mol; ΔE = +14.9 ± 0.4 kcal/mol

From CC/C(=C/O)OCON
* CC/C(=C/O)OC[NH2+][O-], activation energy 65.1 ± 2.1 kcal/mol; ΔE = +18.4 ± 0.6 kcal/mol
* CCC1([CH-][OH2+])NOCO1, activation energy 67.3 ± 0.7 kcal/mol; ΔE = +60.2 ± 0.6 kcal/mol

From CSN=C(F)F.FC1=CC=[PH]=N1
* C/S(=N/C(F)F)P1=CC=C(F)N=1, activation energy 25.3 ± 0.8 kcal/mol; ΔE = -5.4 ± 0.8 kcal/mol
* CSNC(F)(F)C1C=PN=C1F, activation energy 27.9 ± 0.8 kcal/mol; ΔE = -19.7 ± 0.8 kcal/mol

From FOC1C2=C1N2
* N=C=C=COF, activation energy 6.2 ± 0.5 kcal/mol; ΔE = -82.6 ± 0.7 kcal/mol